Isomers by computed energy, kcal/mol (electronic energies, gas phase; best shapes found)

C=CNCP(O)/N=C(/C)N ≈ C=C(N)C1CNP(O)CN1 < CN1P(O)CN=CC1(C)N < N[C@H]1CN2C[C@H]1NCP2O < C[C@@]1(N)[C@H]2CN1P(O)CN2 < CC1(N)NCC1[NH+]1CP1[O-]
0, 0, 3 ± 1, 5 ± 1, 18 ± 1, 33 ± 1

CC(=O)C(=O)CNS < C/C(O)=C(O)/C=N/S < CC(=O)C1(O)CN1S < C=[N+]([S-])/C(O)=C(/C)O < C[C@@]1(O)SN2C[C@]21O < C/C(O)=C(/O)CN=S
0, 4 ± 1, 15 ± 1, 19 ± 1, 23 ± 1, 26 ± 2